Computed activation energies (electronic energies, gas phase; relative to separate molecules; from a machine-learned potential, ±0.03 eV)

reactant: C1NCOCO1.O=C=C1CS1
product: [O-]/C(=C1\CS1)[NH+]1COCOC1
barrier: -0.02 eV